Isomers, calculated energies in kcal/mol (gas phase, electronic energies; best shapes found; machine-learned potential, ±0.5 kcal/mol)

Oc1cc(F)ccn1 < O=c1cc(F)cc[nH]1 < O=C1CC(F)=CC=N1 < O=C1N=C[C@H]2[C@H](F)[C@@H]12
0.0, 0.3, 23.9, 38.7

---

CCc1ccnc(O)c1 < CCc1cc[nH]c(=O)c1 < CCC1=CC=NC(=O)C1 < O=C1CC2(C=CN1)CC2 < CCC1=CC(=O)N[C]C1
0.0, 0.2, 23.0, 23.7, 51.7

---

C1C[C@H]2CC[C@H](C2)O1 < CCC1C=COCC1 < C=CC(CC)CC=O < CC[C@H]1CC[C@H]1C=O < C=CC(/C=C\O)CC < C#CC(CC)CCO
0.0, 10.0, 16.3, 18.6, 23.6, 37.9

---

CC(=O)CSS < O=CCCSS < OC/C=C\SS < SSCC1CO1 < SSC1COC1 < COC1CS1=S
0.0, 5.5, 17.9, 27.6, 28.1, 37.0

---

NC1=C(F)NCC1 < N=C(F)C1(N)CC1 < N=C1CCC1(N)F < NC1(/N=C/F)CC1 < N=C=C(N)CCF < NC1(F)NC12CC2 < N=C(F)C1([NH3+])[CH-]C1
0.0, 0.8, 2.3, 12.6, 18.4, 32.5, 73.3

---

CC(CC=O)C(C)(F)F < CCC(C=O)C(C)(F)F < CC(F)(F)C1CCOC1 < C=CC(CO)C(C)(F)F < C=C(CCO)C(C)(F)F
0.0, 1.4, 3.0, 12.6, 14.3